Computed reactant, transition state and product (electronic energies, gas phase; machine-learned potential, ±3 kJ/mol)

CCS[C@@]1(N)N[C@]1(N)S → CCSC(N)(N)C(N)=S

Reactant (Å):
C -1.5 -2.1 0.3
C -2.1 -0.7 0.7
S -1.4 0.7 -0.2
C 0.3 0.6 0.3
N 0.5 0.6 1.7
N 1.2 -0.3 -0.4
C 1.3 1.2 -0.7
N 0.8 1.7 -2.0
S 2.7 2.0 -0.2
H -0.4 -2.1 0.6
H -2.0 -2.9 0.9
H -1.6 -2.3 -0.7
H -1.9 -0.5 1.8
H -3.2 -0.7 0.5
H 1.4 0.5 1.9
H 0.2 1.5 2.0
H 0.8 -0.8 -1.2
H 1.5 1.6 -2.7
H -0.1 1.4 -2.3
H 3.4 0.9 0.2

Transition state (Å), 113 kJ/mol above it:
C -1.4 -2.4 0.3
C -1.9 -1.0 0.6
S -1.3 0.3 -0.5
C 0.5 0.5 0.1
N 0.4 0.7 1.6
N 1.4 -0.5 -0.2
C 1.1 1.6 -0.7
N 0.6 2.2 -1.7
S 2.8 2.0 -0.3
H -0.3 -2.4 0.4
H -1.9 -3.1 1.0
H -1.6 -2.6 -0.7
H -1.6 -0.6 1.6
H -3.0 -0.9 0.5
H 1.3 0.5 1.9
H 0.2 1.7 1.8
H 1.1 -0.9 -1.1
H 1.1 2.7 -2.4
H -0.4 2.1 -1.9
H 2.8 0.6 -0.0

Product (Å), at -118 kJ/mol:
C -1.3 -2.5 -0.0
C -1.7 -1.1 0.3
S -1.0 0.1 -0.8
C 0.6 0.5 0.1
N 0.3 0.9 1.5
N 1.4 -0.6 0.1
C 1.2 1.8 -0.6
N 0.3 2.7 -1.0
S 2.8 2.0 -0.7
H -0.2 -2.7 0.1
H -1.8 -3.2 0.6
H -1.6 -2.8 -1.1
H -1.4 -0.8 1.3
H -2.8 -1.0 0.2
H 1.1 0.7 2.0
H 0.0 1.8 1.6
H 1.5 -1.0 -0.8
H 0.7 3.5 -1.4
H -0.7 2.5 -1.0
H 2.4 -0.3 0.3

Bond lengths, start to saddle to product (Å; atoms in order): N6–C7 1.48, 2.19, 2.51; S9–H20 1.34, 1.41, 2.54; N6–H20 2.53, 1.80, 1.02